Loss of hydrogen sulfide, calculated barrier and reaction energy (gas phase, electronic energies; products apart; closed-shell steps only; ±0.5 kcal/mol)

(barrier, reaction energy; kcal/mol)
- CN/C(N)=C(\C)NS → CNC(=N)C(C)=N.S: 15.8, -14.7
- NC1(S)C=CCC1 → N=C1C=CCC1.S: 32.6, +10.6
- CC(S)NS → C/C=N/S.S: 47.7, +14.7
- Cc1[nH]s[pH]oc1CS → C=c1[nH]s[pH]oc1=C.S: 50.7, +26.7
- CC=C=NC(S)CC → CC#C/N=C/CC.S: 57.0, +25.4
- CCC(S)CC → C/C=C/CC.S: 68.5, +20.1